Computed reactant, transition state and product (electronic energies, gas phase; ±0.8 kcal/mol)

C[O-].ClCOc1ccccc1 → CO.Cl[CH-]Oc1ccccc1 (hydrogen transfer between molecules)

Start (Å)
C -1.226 -1.796 0.876
Cl -2.099 -0.895 2.204
O 0.143 -1.805 1.132
C 0.865 -0.682 0.796
C 2.008 -0.463 1.561
C 2.838 0.613 1.269
C 2.518 1.473 0.222
C 1.367 1.237 -0.525
C 0.525 0.160 -0.260
H -1.544 -1.330 -0.079
H -1.558 -2.823 0.974
H 2.224 -1.136 2.379
H 3.724 0.784 1.866
H 3.156 2.316 -0.006
H 1.112 1.900 -1.343
H -0.372 -0.032 -0.874
C -2.826 0.292 -2.009
O -1.914 -0.675 -1.703
H -2.407 1.133 -2.610
H -3.285 0.781 -1.120
H -3.690 -0.075 -2.608

Saddle point (Å), 6.4 kcal/mol above the start
C -1.251 -1.713 0.700
Cl -2.391 -0.688 1.788
O 0.057 -1.576 1.241
C 0.777 -0.486 0.891
C 2.001 -0.331 1.548
C 2.821 0.750 1.259
C 2.431 1.696 0.313
C 1.211 1.535 -0.335
C 0.376 0.457 -0.056
H -1.510 -1.474 -0.654
H -1.531 -2.720 1.007
H 2.285 -1.070 2.284
H 3.765 0.858 1.777
H 3.066 2.542 0.087
H 0.894 2.257 -1.076
H -0.555 0.327 -0.582
C -2.592 -0.258 -2.013
O -1.761 -1.350 -1.829
H -2.104 0.557 -2.580
H -2.928 0.182 -1.059
H -3.506 -0.515 -2.573

Product (Å), 3.8 kcal/mol from the start
C -1.225 -1.681 0.749
Cl -2.556 -0.585 1.633
O -0.004 -1.437 1.455
C 0.731 -0.382 1.059
C 2.026 -0.290 1.582
C 2.852 0.768 1.233
C 2.404 1.754 0.356
C 1.114 1.661 -0.158
C 0.271 0.609 0.187
H -1.438 -1.617 -1.054
H -1.527 -2.640 1.183
H 2.362 -1.066 2.254
H 3.853 0.821 1.642
H 3.046 2.580 0.083
H 0.750 2.421 -0.837
H -0.733 0.543 -0.199
C -2.497 -0.458 -2.207
O -1.682 -1.587 -2.035
H -1.925 0.414 -2.554
H -2.999 -0.181 -1.275
H -3.264 -0.669 -2.958

Bond lengths, start to saddle to product (Å; atoms in order): C1–H10 1.11, 1.40, 1.82; H10–O18 1.79, 1.21, 1.01